Calculated relative energies of isomers, kJ/mol (gas phase, electronic energies; best shapes found; from a machine-learned potential, ±2 kJ/mol)

N#C/C(Cl)=C\OCO < O=CC(Cl)=C=NCO < O/C=C(/Cl)C1=NC1O
0, 51, 90

CCC(=N)C(CN)/N=C/N < CCC(=N)C(N)(C=N)CN < CCC(=N)[C@]1(CN)N[C@H]1N
0, 21, 63

c1csc(-c2cn[nH]n2)c1 < c1csc(-c2cnn[nH]2)c1 < C1=NN=NC1c1cccs1 < C1=CS/C(=C2\C=NN=N2)C1
0, 21, 138, 157

O=C=NC1SC1(Cl)Cl < O=C=NSC=C(Cl)Cl < O=C1N2SC2C1(Cl)Cl < O=C1[N+]([S-])=CC1(Cl)Cl < [O-]C1=S2#[N+]C2C1(Cl)Cl
0, 32, 135, 137, 237